Retro-[2+2] cycloaddition, calculated reaction energy and barrier (gas phase, no zero-point energy; products apart; closed-shell steps only; machine-learned potential)

(reaction energy, barrier; kJ/mol)
N[C@@H]1C[C@](F)(N=O)O1>>C=CN.O=NC(=O)F  59 ± 2  112 ± 2
C[C@H]1O[C@H](O)O1>>CC=O.O=CO  -41 ± 1  135 ± 1
COC1C(=O)ON1NCN>>COC=C=O.NCNN=O  122 ± 3  209 ± 3
CC[SiH](OC)C1=C(O)CC1=O>>C=C=O.CC[SiH](C#CO)OC  200 ± 3  303 ± 3
CNC1OCO1>>C=O.CNC=O  -48 ± 2  87 ± 2
O=NOSC1=NCC1>>C=C.N#CSON=O  34 ± 2  229 ± 9
CCC1(OC)CSC1=O>>C=C(CC)OC.O=C=S  -11 ± 3  233 ± 3
ClCCC1CCC1>>C=C.C=CCCCl  96 ± 2  285 ± 9
NSC1SC(=S)S1>>NSC=S.S=C=S  -4 ± 2  140 ± 2
N[C@@H]1C(=O)S[C@H]1F>>FC=S.NC=C=O  182 ± 2  226 ± 2
C[C@@]1(O)C[C@@H](C#CF)O1>>C=C(C)O.O=CC#CF  59 ± 3  216 ± 3
COC[C@@]1(O)CO[C@H]1P>>C=O.COC/C(O)=C\P  25 ± 3  263 ± 9